Computed reactions, easiest found (gas phase, no zero-point energy; relative to separate molecules; products apart, ions in contact)

reaction, reaction energy, barrier (eV)
N.N#C/C=C\c1ccc(N)cc1 >> N#CCC(N)c1ccc(N)cc1  -0.50 ± 0.04  2.08 ± 0.04
N.N#C/C=C\c1ccc(N)cc1 >> N=C=CC(N)c1ccc(N)cc1  0.72 ± 0.04  2.18 ± 0.04
N.N#C/C=C\c1ccc(N)cc1 >> N#CC(N)Cc1ccc(N)cc1  -0.47 ± 0.04  2.70 ± 0.04
CC(N)=C=C1O[SiH2]C(C)C1=S >> CC(=N)C#CC(=S)C(C)[SiH2]O  0.01 ± 0.03  1.48 ± 0.03
CNC.N#C/C=C\C1CC1 >> CN(C)C(=N)/C=C\C1CC1  -0.47 ± 0.03  2.10 ± 0.03
Br.N#C/C=C/CC(=O)O >> N#C/C=C/CC(O)(O)Br  0.17 ± 0.03  0.96 ± 0.03
Br.N#C/C=C/CC(=O)O >> N#C/C=C/CC(=O)Br.O  0.38 ± 0.03  1.24 ± 0.03
Br.N#C/C=C/CC(=O)O >> N=C=CC(Br)CC(=O)O  0.23 ± 0.03  1.43 ± 0.03
Br.N#C/C=C/CC(=O)O >> N#CC(Br)CCC(=O)O  -0.75 ± 0.03  1.90 ± 0.09
Cl.N#C/C=C\Cc1ccccc1 >> N=C(Cl)/C=C\Cc1ccccc1  -0.09 ± 0.04  1.47 ± 0.04
Cl.N#C/C=C\Cc1ccccc1 >> N=C=CC(Cl)Cc1ccccc1  0.39 ± 0.04  1.93 ± 0.04
N/C=N/CPN.O=CCC#CO >> N/C=[NH+]/CPN.O=CCC#C[O-]  -0.50 ± 0.04  -0.40 ± 0.04
CC(=O)N/C=C\C#N.c1c[nH]cn1 >> CC(=O)/N=C/[C@H](C#N)[C@H]1CNC=N1  0.47 ± 0.04  1.83 ± 0.04
CC(=O)N/C=C\C#N.c1c[nH]cn1 >> CC(=O)N/C=C\C(=N)n1ccnc1  -0.44 ± 0.04  2.07 ± 0.04
CO/C=C/C#N.O=CO >> CO/C=C/C(=N)OC=O  -0.03 ± 0.03  0.98 ± 0.03
CO/C=C/C#N.O=CO >> COC=C=C=NC(O)O  1.61 ± 0.03  2.31 ± 0.03